Computed reactions and barriers (gas phase, electronic energies; reactants and products apart; machine-learned potential)

reactant: F[C:3]#[C:4]C1=CC1.O=CC(=[C:1]=O)[SH:2]
product: O=CC([C:1](=O)/[C:4](C1=CC1)=[CH:3]/F)=[S:2]
bonds: broken S2-H5; formed C1-C4, H5-C3
reaction energy: -52 ± 1 kcal/mol
barrier: 15 ± 1 kcal/mol

reactant: F[C:3]#[C:4]C1=CC1.O=C[C:2](S)=[C:1]=O
product: O=C[C:2]1(S)[C:1](=O)[C:3](F)=[C:4]1C1=CC1
bonds: formed C1-C3, C2-C4
reaction energy: -52 ± 1 kcal/mol
barrier: 20 ± 1 kcal/mol

reactant: F[C:2]#CC1=[CH:3]C1.O=C=C(C=O)[SH:1]
product: O=C=C(C=O)[S:1][C:2](F)=C=C1C[CH2:3]1
bonds: broken S1-H4; formed S1-C2, H4-C3
reaction energy: -53 ± 1 kcal/mol
barrier: 24 ± 1 kcal/mol

reactant: F[C:3]#CC1=[CH:4]C1.O=C=C(S)[CH:1]=[O:2]
product: O=C=C(S)[C@H:1]1[O:2][C:3](F)=C=C2C[C@@H:4]21
bonds: formed C1-C4, O2-C3
reaction energy: -24 ± 1 kcal/mol
barrier: 25 ± 1 kcal/mol

reactant: F[C:3]#CC1=[CH:4]C1.O=C[C:2](S)=[C:1]=O
product: O=C[C@@:2]1(S)[C:1](=O)[C@@H:4]2CC2=C=[C:3]1F
bonds: formed C1-C4, C2-C3
reaction energy: -38 ± 1 kcal/mol
barrier: 29 ± 1 kcal/mol

---

reactant: BC(OC)=[C:2]=[O:3].C[NH:1]C(Cl)CN
product: B/C(OC)=[C:2](/[N:1](C)C(Cl)CN)[OH:3]
bonds: broken N1-H4; formed N1-C2, H4-O3
reaction energy: -15 ± 1 kcal/mol
barrier: 26 ± 1 kcal/mol

reactant: BC(OC)=[C:3]=O.CN[CH:1](CN)[Cl:2]
product: B/C(OC)=[C:3]([O-])/[C:1](CN)=[NH+]\C.[ClH:2]
bonds: broken C1-Cl2, C1-H4; formed C1-C3, Cl2-H4
reaction energy: 9 ± 1 kcal/mol
barrier: 45 ± 1 kcal/mol

reactant: BC(OC)=[C:2]=[O:3].CNC(Cl)[CH2:1]N
product: B/C(OC)=[C:2](/[C@@H:1](N)[C@H](Cl)NC)[OH:3]
bonds: broken C1-H4; formed C1-C2, H4-O3
reaction energy: -17 ± 1 kcal/mol
barrier: 74 ± 1 kcal/mol

---

reactant: C1C(=[CH2:1])[CH2:2][S:3]C2=[N:4]OC12
product: C1C(=[CH2:2])[CH2:1][N:4]2OC1C2=[S:3]
bonds: broken C2-S3; formed C1-N4
reaction energy: 8 ± 1 kcal/mol
barrier: 34 ± 1 kcal/mol

reactant: C=C1CSC2=N[O:1][CH:2]2C1
product: C=C1CSC(N=[O:1])=[CH:2]C1
bonds: broken O1-C2
reaction energy: 1 ± 1 kcal/mol
barrier: 34 ± 1 kcal/mol

reactant: C=C1CS[C:1]2=[N:2][O:3][CH:4]2C1
product: C=C(CS[C:1]#[N:2])C[CH:4]=[O:3]
bonds: broken C1-C4, N2-O3
reaction energy: -44 ± 1 kcal/mol
barrier: 35 ± 2 kcal/mol

reactant: C=C1CSC2=N[O:1][CH:2]2[CH2:3]1
product: C=C1CS/C(=N/[OH:1])[CH:2]=[CH:3]1
bonds: broken O1-C2, C3-H4; formed O1-H4
reaction energy: -21 ± 1 kcal/mol
barrier: 63 ± 1 kcal/mol

---

reactant: CO/[CH:1]=C(\[PH:2]C)[C:3](C)=[O:4]
product: CO[C@H:1]1/C(=[P:2]\C)[C@@:3]1(C)[OH:4]
bonds: broken P2-H5; formed C1-C3, O4-H5
reaction energy: 35 ± 1 kcal/mol
barrier: 50 ± 1 kcal/mol

reactant: CO/[CH:1]=[C:2](/C(C)=O)[PH:3]C
product: CO[C@H:1]1[C@H:2](C(C)=O)[P:3]1C
bonds: broken P3-H4; formed C1-P3, C2-H4
reaction energy: 0 ± 1 kcal/mol
barrier: 55 ± 2 kcal/mol

reactant: CC(=O)/C(=C/[O:2][CH3:1])[PH:3]C
product: CC(=O)/C(C=[O:2])=[P:3]\C.[CH4:1]
bonds: broken C1-O2, P3-H4; formed C1-H4
reaction energy: 2 ± 1 kcal/mol
barrier: 61 ± 2 kcal/mol

reactant: CP/C(C(C)=[O:3])=[CH:2]\O[CH3:1]
product: CP/C(=C(\C)[OH:3])[CH:2]1O[CH2:1]1
bonds: broken C1-H4; formed C1-C2, O3-H4
reaction energy: 11 ± 1 kcal/mol
barrier: 62 ± 1 kcal/mol

reactant: CC(=O)/C(=C/[O:2][CH3:1])[PH:3]C
product: CC(=O)/C(C=[O:2])=[P:3]/C.[CH4:1]
bonds: broken C1-O2, P3-H4; formed C1-H4
reaction energy: 3 ± 1 kcal/mol
barrier: 66 ± 1 kcal/mol

reactant: CO/[CH:1]=C(\[PH:2]C)[C:3](C)=[O:4]
product: CO[C@H:1]1/C(=[P:2]\C)[C@H:3](C)[O:4]1
bonds: broken P2-H5; formed C1-O4, C3-H5
reaction energy: 22 ± 1 kcal/mol
barrier: 74 ± 2 kcal/mol

---

reactant: CNC(=C=N)C1=C(C)[O:1][CH2:2]1
product: CNC(=C=N)C(C(C)=[O:1])=[CH2:2]
bonds: broken O1-C2
reaction energy: -27 ± 1 kcal/mol
barrier: 28 ± 1 kcal/mol

reactant: CNC(=C=[NH:1])C1=[C:2](C)OC1
product: CNC1=C2CO[C:2]2(C)[NH:1][C]1
bonds: formed N1-C2
reaction energy: 14 ± 1 kcal/mol
barrier: 34 ± 1 kcal/mol

reactant: CNC(C1=C([CH3:2])OC1)=[C:1]=N
product: CN/C(=C1\COC1=[CH2:2])[CH:1]=N
bonds: broken C2-H3; formed C1-H3
reaction energy: -19 ± 1 kcal/mol
barrier: 34 ± 1 kcal/mol

reactant: CN[C:1](C1=C(C)OC1)=[C:2]=[NH:3]
product: CN[C:1]1(C2=C(C)OC2)[CH:2]=[N:3]1
bonds: broken N3-H4; formed C1-N3, C2-H4
reaction energy: 12 ± 1 kcal/mol
barrier: 60 ± 1 kcal/mol

reactant: C[C:4]1=C([C:3](=C=N)[NH:2][CH3:1])CO1
product: C[CH:4]1OCC1=[C:3]=C=N.[CH2:1]=[NH:2]
bonds: broken C1-H5, N2-C3; formed C4-H5
reaction energy: 29 ± 1 kcal/mol
barrier: 65 ± 1 kcal/mol

reactant: CNC(=C=[NH:1])[C:2]1=C(C)O[CH2:3]1
product: CNC(C#[N:1])=[C:2]=C(C)O[CH3:3]
bonds: broken N1-H4, C2-C3; formed C3-H4
reaction energy: -19 ± 1 kcal/mol
barrier: 68 ± 1 kcal/mol

---

reactant: CC[NH:1][CH:2](ON)[F:3]
product: CC/[N:1]=[CH:2]/ON.[FH:3]
bonds: broken N1-H4, C2-F3; formed F3-H4
reaction energy: 12 ± 1 kcal/mol
barrier: 35 ± 1 kcal/mol

reactant: CC[NH:1][CH:2](F)[O:3]N
product: CC/[N:1]=[CH:2]\F.N[OH:3]
bonds: broken N1-H4, C2-O3; formed O3-H4
reaction energy: 18 ± 1 kcal/mol
barrier: 60 ± 1 kcal/mol

reactant: NOC(F)[NH:3][CH2:2][CH3:1]
product: NOC(F)[NH2:3].[CH2:1]=[CH2:2]
bonds: broken C1-H4, C2-N3; formed N3-H4
reaction energy: 19 ± 1 kcal/mol
barrier: 82 ± 1 kcal/mol

reactant: C[CH2:1][NH:2]C(F)ON
product: C/[CH:1]=[N:2]/C(F)ON.[H:3][H:4]
bonds: broken C1-H3, N2-H4; formed H3-H4
reaction energy: 33 ± 1 kcal/mol
barrier: 104 ± 1 kcal/mol